Isomers, calculated energies in kcal/mol (gas phase, no zero-point energy; best shapes found)

COC(C)(N[SiH3])C(=O)NN  0.0
COC(C)(C=N)N[SiH2]ON  2.6 ± 0.7
COC(C)(N[SiH3])C(=N)ON  28.9 ± 0.7

---

CCCCNC(=O)O  0.0
CC1CCNC1(O)O  16.8 ± 0.6
CCCCN=C(O)O  20.6 ± 0.6

---

CC(=O)C1(C)C=CC1  0.0
CO/C(C)=C1\C=CC1  24.2 ± 0.3
C=CC=C=C(C)OC  29.3 ± 0.3
COC(C)C1=CC=C1  59.7 ± 0.3

---

C/C=C(\C(=O)OC)C(C)Br  0.0
CC[C@@]1(C(=O)OC)C[C@H]1Br  7.5 ± 0.7
C=C/C(=C(\O)OC)C(C)Br  25.7 ± 0.7
C=C[C@@]1([C@@H](C)Br)O[C@@H]1OC  39.8 ± 0.7
CO[C@@]1(O)/C(=C(\C)Br)[C@H]1C  46.5 ± 0.7